Calculated barriers (gas phase, electronic energies; relative to separate molecules; closed-shell steps only; machine-learned potential)

**C=NC/C(CO)=C(\F)S**
* C=NCC(=C)C(F)=S.O, activation energy 27.1 ± 0.6 kcal/mol
* C=[NH+]C/C(CO)=C(\F)[S-], activation energy 45.8 ± 0.7 kcal/mol
* C#N.C=C(CO)C(F)S, activation energy 49.0 ± 0.6 kcal/mol
* CN1CC1(CO)C(F)=S, activation energy 51.3 ± 0.6 kcal/mol
**CNSC(N)CCS**
* CN[S-].[NH2+]=CCCS, activation energy 56.1 ± 2.1 kcal/mol
* CNS/C=C\CS.N, activation energy 73.1 ± 0.6 kcal/mol
* C=CC(N)SNC.S, activation energy 79.6 ± 0.6 kcal/mol
**ClCSC1(C2=CNSC2)CO1**
* OC/C(SCCl)=C1\[C]NSC1, activation energy 32.3 ± 0.8 kcal/mol
* O=C/C(SCCl)=C1\CNSC1, activation energy 45.3 ± 0.8 kcal/mol
* C1NSC/C1=C1/CO1.S=CCl, activation energy 52.4 ± 0.8 kcal/mol
* OC/C(SCCl)=C1/C=NSC1, activation energy 58.5 ± 0.8 kcal/mol
**CP1OCC1(C)S**
* C=C(C)S.CP=O, activation energy 45.1 ± 2.1 kcal/mol
* C=PC(C)(S)CO, activation energy 57.4 ± 0.5 kcal/mol
* C/P=C(\C)S.C=O, activation energy 61.5 ± 0.5 kcal/mol
* C/[O+]=P(\C)=C(/C)[S-], activation energy 71.3 ± 0.5 kcal/mol
* CC1=P2(C)OC12.S, activation energy 74.4 ± 2.1 kcal/mol
**O=C1[C@H]2C[C@]1(Br)C2**
* C=CCC(Br)=C=O, activation energy 30.2 ± 0.5 kcal/mol
* C=C(Br)CC=C=O, activation energy 36.4 ± 0.5 kcal/mol
* O=C(Br)[C@]12C[C@H]1C2, activation energy 44.2 ± 0.5 kcal/mol
**N#C/C=N\CO.OC(S)NS**
* N=C(/C=N\CO)OC(S)NS, activation energy 53.3 ± 0.8 kcal/mol